Lowest calculated barriers found (gas phase, electronic energies; reactants and products apart; closed-shell steps only; machine-learned potential)

Start: C#CC(N)(O)O.C=C(F)C(N)O

| product | barrier (kcal/mol) | reaction energy (kcal/mol) |
|---|---|---|
| C=C(F)C(N)OC(=C)C(N)(O)O | 54.9 ± 0.8 | -33.6 ± 0.8 |


Start: CC(F)C(=N)S.CCSCCS

| product | barrier (kcal/mol) | reaction energy (kcal/mol) |
|---|---|---|
| CCSCCSN[C@@H](S)[C@@H](C)F | 63.4 ± 2.2 | -4.7 ± 0.8 |


Start: O/C=C1/NC1O

| product | barrier (kcal/mol) | reaction energy (kcal/mol) |
|---|---|---|
| N=C1[C@@H](O)[C@H]1O | 29.1 ± 2.0 | 2.8 ± 0.5 |
| N/C(C=O)=C/O | 32.4 ± 2.0 | -34.9 ± 0.4 |
| O.O=CC1=CN1 | 49.6 ± 0.4 | 35.5 ± 0.4 |


Start: C=CC(COC)(OC)OO

| product | barrier (kcal/mol) | reaction energy (kcal/mol) |
|---|---|---|
| C/C=C(\COC)OO.C=O | 48.9 ± 0.4 | 12.6 ± 0.4 |
| COC[C@@]1(OC)OO[C@@H]1C | 62.4 ± 0.4 | -0.5 ± 0.4 |
| COCC1(OC)CCOO1 | 69.1 ± 0.4 | -16.4 ± 0.4 |